Calculated relative energies of isomers, kcal/mol (gas phase, electronic energies; best shapes found; machine-learned potential)

isomer,energy
C/C=C(/C)C(=N)N,0.0
C=CC(C)=C(N)N,7.0 ± 0.5
CC1=CCC1(N)N,20.3 ± 0.5
C=C/C(C)=C(\[NH-])[NH3+],49.6 ± 0.5

isomer,energy
C=CC(=O)C1=C(C)CC1C,0.0
C=C/C(O)=C1\C(=C)CC1C,8.9 ± 0.4
C=CCC(C)=C=C(O)C=C,21.3 ± 0.4
C=C=C(O)/C(=C\C)C(=C)C,22.0 ± 0.4
C=C=C(O)C1=C(C)CC1C,24.9 ± 0.4
CC1=C[C@@H](C)[C@]12C(C)=C2O,42.6 ± 0.4

isomer,energy
CC1CCC[SiH2]N1,0.0
C[SiH2]CCCC=N,24.7 ± 0.5
CCCC(=N)C[SiH3],28.7 ± 0.5
CC(=N)CCC[SiH3],30.2 ± 0.5
C=C(N)CCC[SiH3],33.4 ± 0.5

isomer,energy
BCOC(C)(C)N(C)C(C)=O,0.0
BCOC(C)(C)N(C)C(=C)O,20.2 ± 0.8
[BH2-]=COC(C)(C)/[N+](C)=C(\C)O,44.4 ± 0.8

isomer,energy
C[C@@H]1CC[C@@](C)(PO)P1C,0.0
CP1C(C)(C)P(O)C1(C)C,2.4 ± 0.7
CC1COPC(C)(C)P1C,8.0 ± 0.7
CP1C(C)(C)CC1(C)PO,12.8 ± 0.7
C=C(C)P(C)C(C)(C)PO,15.7 ± 0.7

isomer,energy
CC[C@@]1(C=N)S[C@H]1C(=N)Cl,0.0
C/C=C(\C=N)SCC(=N)Cl,3.8 ± 0.7
C/C=C(\C=N)S/C=C(/N)Cl,9.4 ± 0.7
C=C/C(=C\N)S/C=C(/N)Cl,9.9 ± 0.7

isomer,energy
O=C(Cl)CS,0.0
O/C(Cl)=C\S,14.4 ± 0.3
OC1(Cl)CS1,17.9 ± 0.3
O/C(Cl)=C/S,18.0 ± 0.3

isomer,energy
C[C@@H]1OC[C@@H]2/C(=C/C(=O)F)[C@H]12,0.0
C[C@@H]1OCC[C@@H]1C#CC(=O)F,4.4 ± 0.8
C/C=C(/C#CC(=O)F)CCO,11.6 ± 0.8
C[C@@H]1OCC[C@@H]1C(F)=C=C=O,13.7 ± 0.8
C=C[C@H](C#CC(=O)F)[C@H](C)O,13.7 ± 0.8
C=COCCC=C=CC(=O)F,15.5 ± 0.8

isomer,energy
C=C(C#CC)C=N,0.0
CC=C=C1C=NC1,17.1 ± 0.5
CC#CC1=CNC1,19.3 ± 0.5
C=C=C=C1CNC1,32.6 ± 0.5

isomer,energy
CS/C(CCC=O)=N/C=O,0.0
CS/C(=C/CC=O)NC=O,2.0 ± 0.7
CS/C(=C/C=C/O)NC=O,6.1 ± 0.7
CSC1=CCC(O)OC=N1,7.1 ± 0.7
CSC(=C/CC=O)/N=C\O,9.6 ± 0.7
CSC1=NCOC(O)C=C1,12.7 ± 0.7
C=CC(/N=C\OC=O)SC,14.9 ± 0.7